[1,3] hydrogen shift, calculated barrier (gas phase, electronic energies; closed-shell steps only; machine-learned potential)

barrier in kcal/mol
CNC1=C=NC(=S)P1 → C/N=C1/C=NC(=S)P1: 17.6 ± 2.1
C[C@@H](O)N(N)[C@@H](C)S → CC(O)[NH+](N)C(C)[S-]: 31.1 ± 0.6
CNC(F)=C=C(C)O → C/N=C(F)/C=C(\C)O: 39.4 ± 0.6
O=C1PCN2COC1C2 → OC1=PCN2COC1C2: 51.5 ± 0.7
C/N=N/C(C=N)CSC#N → CN/N=C(\C=N)CSC#N: 57.3 ± 0.7
C=C(NN)C1(C)CNC(N)=N1 → C=C(NN)C1(C)C[NH2+]C(=N)[N-]1: 59.8 ± 0.8
C/N=N/C(C=N)CSC#N → C/N=N/C(=C\N)CSC#N: 60.6 ± 0.7
CCC(=S)[C@@H]1O[C@]1(C)CO → CC/C(S)=C1\OC1(C)CO: 61.2 ± 0.7
CCCC(C)C/C(C)=C(/C)O → CCC[C@@H](C)C[C@@H](C)C(C)=O: 62.0 ± 0.5
C=CC1(C)CCSN1C → C=[C-]C1(C)CCS[NH+]1C: 63.8 ± 0.6
CCCC(C)C/C(C)=C(/C)O → CCC[C@@H](C)C[C@H](C)C(C)=O: 64.2 ± 0.5
C/C(N)=C/C#N → CC(=N)CC#N: 64.5 ± 0.4
CCNO/C=C(\N)OCO → CCNO/C=C(\[NH-])[OH+]CO: 64.7 ± 0.7
C=N/C(C)=C(\C)N[SiH3] → C=NC(C)/C(C)=N/[SiH3]: 65.3 ± 0.6
C=C=C(C)C(=C=O)C(C)C → C=CC(=C)C(=C=O)C(C)C: 66.3 ± 0.4
C=C(CC)C(F)/C(C)=N/N → C=C(CC)/C(F)=C(/C)NN: 68.1 ± 0.7
N=CC/C(=C/CN)CBr → N=CC/C(=[C-]/C[NH3+])CBr: 68.4 ± 0.6
CNC(=S)/C=C(\N)CCl → CNC(=S)CC(=N)CCl: 69.8 ± 0.6
C[C@@]1(O)C[C@@H](C=N)C[C@@H]1S → C[C@@]1(O)C/C(=C/N)C[C@@H]1S: 70.6 ± 0.7
C=C1N=C(C)CC1N → C=C1CC(N)C(=C)N1: 72.4 ± 0.6
CC[C@@H](SCN)C(=O)[C@H](C)O → CC/C(SCN)=C(\O)C(C)O: 73.6 ± 0.8
CCCC(=O)C(C)=N → CC/C=C(\O)C(C)=N: 74.3 ± 0.6
CC(C)C(=O)C(O)COO → CC(C)=C(O)C(O)COO: 75.5 ± 0.4
CC1(O)CCC(=O)C1(C)C → CC1(O)CC=C(O)C1(C)C: 77.0 ± 0.4
O=NC(=O)OC(=O)C1CS1 → O=NC(=O)O/C(O)=C1\CS1: 79.5 ± 2.2